Isomers, calculated energies in kcal/mol (electronic energies, gas phase; best shapes found; from a machine-learned potential, ±0.6 kcal/mol)

| isomer | energy |
|---|---|
| C=C1CC(O)(F)C=C1Cl | 0.0 |
| C=C(Cl)C(=C)CC(=O)F | 1.3 |
| C=C(C)/C(Cl)=C\C(=O)F | 2.5 |
| OC1=CC(Cl)=C(CF)C1 | 7.2 |
| OCC1=C(Cl)C=C(F)C1 | 12.3 |
| C=C1C[C@]2(F)O[C@@H]2[C@H]1Cl | 20.1 |